Isomers by computed energy, kJ/mol (gas phase, no zero-point energy; best shapes found; from a machine-learned potential)

isomer,energy
CCCN(C(=O)CN)C(C)=S,0
C=C(S)N(CCC)C(=O)CN,43 ± 3
C=C([S-])[NH+](CCC)C(=O)CN,136 ± 3
CCC[N+](/C([O-])=C/N)=C(/C)S,168 ± 3

isomer,energy
CC1=NC(F)OC1,0
C[C@H]1C=N[C@H](F)O1,13 ± 2
CC1=COC(F)N1,25 ± 2
CC(C=O)/N=C\F,53 ± 2

isomer,energy
CC(O)C1=CNC(=O)NC1,0
C[C@H](O)C1=CNC(=O)[C@@H]1N,37 ± 3
CC(O)C1=CN=C(O)NC1,58 ± 3
CC(O)C1=CNC(O)=NC1,60 ± 3
C[C@H](O)C1=CN=C(O)[C@@H]1N,94 ± 3
CC(O)/C(C=N)=C/C(=N)O,114 ± 3
C[C@H](O)C1=CN[C@]2(O)N[C@H]12,183 ± 3
C[C@H](O)/C(=C/N)[C@H]1NC1=O,208 ± 3

isomer,energy
CC(C)=C1C(=O)N1C,0
C=NOC#CC(C)C,190 ± 2
CC(C)=C=C1ON1C,217 ± 2

isomer,energy
SNc1ccoc1Cl,0
C=CC1(C(=O)Cl)NS1,28 ± 2
ClC12OCC=C1NS2,122 ± 2
Cl[C@]12OC[C@@H]3[C@H]1N3S2,129 ± 2
[S-]NC1=CC[O+]=C1Cl,146 ± 9

isomer,energy
C/C=N/[C@H]1C[C@@H](C)[C@](C)(Cl)N1,0
C/C=N/C(CCC)/N=C(\C)Cl,70 ± 3
C=C(Cl)[N-]C(CCC)/[NH+]=C/C,237 ± 3

isomer,energy
C=C/C(C)=C(\C)CS,0
C=C(C)/C(C)=C\CS,4 ± 2
C=C(CS)/C(C)=C\C,11 ± 2
CC1=CCC1(C)CS,28 ± 2
C=C(CS)C1(C)CC1,41 ± 2

isomer,energy
O=C[B-]12CC=[N+]=CC1C2,0
N#CC1C[B-]12CC=[O+]C2,97 ± 3
C1#[N+]C2C[B-]3(CO2)CC13,125 ± 3
OC[B-]12CC=[N+]=C=C1C2,174 ± 3
C1=CC[B-]2=CC(N=1)[OH+]C2,414 ± 3

isomer,energy
C=C/C=C(\F)C(=O)Br,0
O=C(Br)C1=CCC1F,30 ± 2
O=C(Br)[C@]1(F)[C@H]2C[C@H]21,110 ± 2
O/C(Br)=C(/F)C1=CC1,224 ± 2

isomer,energy
CN1CN1SCSNC=O,0
CN1CN1S(=O)CSC=N,61 ± 3
C=NCNSCSC1NO1,108 ± 3
CN1CN1SCSC1NO1,247 ± 3